Computed reactant, transition state and product (gas phase, electronic energies; machine-learned potential, ±0.6 kcal/mol)

N[C@@H]1CCC[C@]1(N)F → F.N=C1CCCC1N (loss of hydrogen fluoride)

Start (Å)
N 1.1 -1.9 0.2
C 0.4 -0.8 0.5
C -1.1 -1.0 0.4
C -1.8 0.4 0.4
C -0.7 1.4 -0.1
C 0.5 0.5 -0.4
N 1.8 1.1 -0.3
F 0.3 -0.0 -1.8
H 1.1 -2.1 -0.8
H 2.1 -1.8 0.4
H 0.6 -0.4 1.5
H -1.5 -1.6 1.2
H -1.4 -1.5 -0.5
H -2.0 0.7 1.5
H -2.7 0.5 -0.1
H -0.4 2.1 0.6
H -1.0 1.9 -1.0
H 2.5 0.4 -0.6
H 1.9 1.9 -0.9

Saddle point (Å), 41.5 kcal/mol above the start
N 1.3 -1.8 0.3
C 0.4 -0.7 0.7
C -1.1 -0.9 0.4
C -1.7 0.4 0.6
C -0.6 1.4 0.1
C 0.6 0.6 -0.0
N 1.7 0.9 -0.7
F 0.1 0.3 -2.3
H 1.2 -1.9 -0.7
H 2.2 -1.7 0.6
H 0.6 -0.5 1.8
H -1.5 -1.7 1.1
H -1.2 -1.3 -0.6
H -1.9 0.6 1.6
H -2.6 0.5 -0.0
H -0.4 2.3 0.7
H -0.8 1.8 -0.9
H 2.4 0.2 -0.8
H 1.4 1.3 -1.6

Product (Å), 2.4 kcal/mol from the start
N 1.2 -2.0 0.4
C 0.4 -0.9 0.7
C -1.1 -1.1 0.5
C -1.8 0.3 0.6
C -0.8 1.1 -0.2
C 0.5 0.4 -0.1
N 1.6 0.8 -0.7
F 1.4 3.0 -2.1
H 1.2 -2.2 -0.6
H 2.2 -1.9 0.6
H 0.5 -0.6 1.7
H -1.5 -1.8 1.3
H -1.3 -1.6 -0.4
H -1.8 0.6 1.6
H -2.8 0.3 0.2
H -0.7 2.1 0.2
H -1.1 1.2 -1.3
H 2.4 0.1 -0.6
H 1.5 2.2 -1.6

Bond lengths, start to saddle to product (Å; atoms in order): C6–F8 1.43, 2.39, 3.35; N7–H19 1.01, 1.04, 1.67; F8–H19 2.59, 1.80, 0.95